Computed activation energies (gas phase, electronic energies)

CC(=N)/C(=C(\C)C(C)=[O:2])[NH2:1]>>CC(=N)C(/C(C)=C(/C)[OH:2])=[NH:1]
broken N1–H3; formed O2–H3
activation energy 39 ± 3 kJ/mol

CC(=N)/C([NH2:1])=[C:2](\C)C([CH3:3])=[O:4]>>CC(=N)C(=[NH:1])[CH:2](C)C(=[CH2:3])[OH:4]
broken N1–H5, C3–H6; formed C2–H6, O4–H5
activation energy 317 ± 3 kJ/mol


O=c1[nH]cc(-c2ccncc2)c([NH2:1])[n:2]1>>O=c1[nH]cc(-c2ccncc2)c(=[NH:1])[nH:2]1
broken N1–H3; formed N2–H3
activation energy 179 ± 4 kJ/mol

O=c1nc([NH2:1])[c:2](-c2ccncc2)c[nH]1>>[O-]C1=NC(=[NH:1])[CH:2](c2ccncc2)C=[NH+]1
broken N1–H3; formed C2–H3
activation energy 343 ± 4 kJ/mol

O=[c:2]1nc([NH2:1])[c:4](-c2ccncc2)c[nH:3]1>>O=[C:2]=NC(=[NH:1])[CH:4](C=[NH:3])c1ccncc1
broken N1–H5, C2–N3; formed C4–H5
activation energy 413 ± 4 kJ/mol


C[C@@]1(Cl)C[C@:1]12N[C@H:2]2F>>CC1(Cl)C/[C:1]1=[NH+]\[CH-:2]F
broken C1–C2
activation energy 191 ± 2 kJ/mol

C[C@@]1(Cl)[CH2:1][C@@:2]12[C@H](F)[NH:3]2>>CC(Cl)([CH3:1])[C:2]1=[N:3]C1F
broken C1–C2, N3–H4; formed C1–H4
activation energy 334 ± 3 kJ/mol

C[C@@:1]1(Cl)C[C@@:2]12[C@H](F)[NH:3]2>>C[C@@H:1](Cl)C[C:2]1=[N:3][C@H]1F
broken C1–C2, N3–H4; formed C1–H4
activation energy 354 ± 2 kJ/mol


C=[C:1]=C=[N:2][C@H:3]1[C@@H](Cl)[CH2:4]1>>C=[CH:1]C#[N:2].ClC1[CH:3]=[CH:4]1
broken N2–C3, C4–H5; formed C1–H5
activation energy 176 ± 2 kJ/mol

C=[C:1]=C=[N:2][C@@H:3]1[CH2:4][C@@H:5]1Cl>>C=[C:1](C#[N:2])[CH2:4]/[CH:3]=[CH:5]\Cl
broken N2–C3, C4–C5; formed C1–C4
activation energy 212 ± 2 kJ/mol

C=[C:1]=C=[N:2][C@@H:3]1[CH2:4][C@@H:5]1Cl>>C=[C:1](C#[N:2])[CH:5](Cl)[CH:3]=[CH2:4]
broken N2–C3, C4–C5; formed C1–C5
activation energy 233 ± 2 kJ/mol

Cl[C@H:5]1C[C@H:4]1[N:3]=C=[C:2]=[CH2:1]>>Cl[CH:5]1C[CH:4]=[C:2](C#[N:3])[CH2:1]1
broken N3–C4, C4–C5; formed C1–C5, C2–C4
activation energy 302 ± 2 kJ/mol


CO[C@H](CO)[C@@H:1](N)[O:2][CH2:3][Cl:4]>>COC(CO)[CH:1]=[NH2+].[Cl-:4].[O:2]=[CH2:3]
broken C1–O2, C3–Cl4
activation energy 101 ± 3 kJ/mol

C[O:1][C@H:2](CO)[C@@H:3](N)OCCl>>C[OH:1].N/[C:3](OCCl)=[CH:2]\CO
broken O1–C2, C3–H4; formed O1–H4
activation energy 336 ± 3 kJ/mol

CO[C@H:1](CO)[C@H:2](OCCl)[NH2:3]>>CO/[C:1](CO)=[CH:2]\OCCl.[NH3:3]
broken C1–H4, C2–N3; formed N3–H4
activation energy 347 ± 3 kJ/mol

CO[C@@H:1]([C@@H](N)OCCl)[CH2:2][OH:3]>>CO[CH2:1]C(N)OCCl.[CH2:2]=[O:3]
broken C1–C2, O3–H4; formed C1–H4
activation energy 382 ± 3 kJ/mol


Nc1nc(=O)[nH][cH:1]c1[N+](=O)[O-:2]>>NC1=NC(=O)[NH+]=[C:1]=C1N([O-])[OH:2]
broken C1–H3; formed O2–H3
activation energy 171 ± 3 kJ/mol

Nc1nc(=O)[nH][cH:1]c1[N+](=O)[O-:2]>>NC1=NC(=O)N[CH:1]2C1=[N+]([O-])[O:2]2
formed C1–O2
activation energy 180 ± 3 kJ/mol

O=c1nc([NH2:1])c([N+](=O)[O-:2])c[nH]1>>O=[N+](c1c[nH]c([O-])nc1=[NH:1])[OH:2]
broken N1–H3; formed O2–H3
activation energy 254 ± 3 kJ/mol

Nc1nc(=O)[nH]c[c:1]1[N+:2]([O-])=[O:3]>>Nc1nc(=O)[nH]c[c:1]1[O:3][N:2]=O
broken C1–N2; formed C1–O3
activation energy 300 ± 9 kJ/mol